Computed barriers and reaction energies (gas phase, electronic energies; reactants and products apart; closed-shell steps only; ±3 kJ/mol)

CN(C)c1ccc([NH:1][N+](=O)[O-:2])cc1>>CN(C)c1ccc(/[N:1]=[N+](\[O-])[OH:2])cc1
broken N1-H3; formed O2-H3
activation energy 151 kJ/mol; reaction energy 26 kJ/mol

CN(C)c1ccc([NH:2][N+:3](=O)[O-:4])[cH:1]c1>>CN(C)C1=C[CH:1]([O:4][N:3]=O)C(=[NH:2])C=C1
broken N2-N3; formed C1-O4
activation energy 165 kJ/mol; reaction energy 53 kJ/mol


CN(/C=[CH:1]\C)[CH2:2]CN>>C/[N+](=C/[CH2:1]C)[CH-:2]CN
broken C2-H3; formed C1-H3
activation energy 232 kJ/mol; reaction energy 98 kJ/mol

CN(CC[NH2:3])/[CH:2]=[CH:1]\C>>CN1CC[NH:3][CH:2]1[CH2:1]C
broken N3-H4; formed C1-H4, C2-N3
activation energy 263 kJ/mol; reaction energy -64 kJ/mol

C/C=C\[N:1](C)[CH2:2][CH2:3]N>>C/C=C\[NH:1]C.N[CH:3]=[CH2:2]
broken N1-C2, C3-H4; formed N1-H4
activation energy 296 kJ/mol; reaction energy 47 kJ/mol


C/[C:1](S)=C(\Cl)[NH2:2].O=C1C(C(S)=[CH2:3])=[N:4]1>>C[C:1](S)(C(Cl)=[NH:2])[CH2:3]/C(S)=C1/C(=O)[NH:4]1
broken N2-H5; formed C1-C3, H5-N4
activation energy 56 kJ/mol; reaction energy -66 kJ/mol

C/C([SH:1])=[C:2](/N)Cl.C=C(S)[C:3]1=[N:4]C1=O>>C=C(S)[C@H:3]1C(=O)[N:4]1[C@:2](N)(Cl)C(C)=[S:1]
broken S1-H5; formed C2-N4, H5-C3
activation energy 65 kJ/mol; reaction energy -74 kJ/mol


CCO[C@H]([C@H](C)Cl)[C:1](=[NH:2])[SiH3:3]>>CCO[C@H]([C@H](C)Cl)[C:1][NH:2][SiH3:3]
broken C1-Si3; formed N2-Si3
activation energy 130 kJ/mol; reaction energy 88 kJ/mol

C[C@@H](Cl)[C@@H:3](C([SiH3])=[NH:4])[O:2][CH2:1]C>>CC(Cl)/[CH:3]=C(\[SiH3])[NH2:4].C[CH:1]=[O:2]
broken C1-H5, O2-C3; formed N4-H5
activation energy 226 kJ/mol; reaction energy 25 kJ/mol

CCO[C@H](C(=[NH:1])[SiH3:2])[C@@H](C)Cl>>CCO[C@H](C([NH2:1])=[SiH2:2])[C@@H](C)Cl
broken Si2-H3; formed N1-H3
activation energy 235 kJ/mol; reaction energy 79 kJ/mol

CC[O:1][C@H:2](C(=N)[SiH3])[C@@H:3](C)Cl>>C/[C:3](Cl)=[CH:2]\C(=N)[SiH3].CC[OH:1]
broken O1-C2, C3-H4; formed O1-H4
activation energy 314 kJ/mol; reaction energy 74 kJ/mol

C[C@@H](Cl)[C@@H](C(=N)[SiH3:3])[O:2][CH2:1]C>>C[C@@H](Cl)[C@H]1C(=N)[SiH2:3][O:2]1.C[CH3:1]
broken C1-O2, Si3-H4; formed C1-H4, O2-Si3
activation energy 349 kJ/mol; reaction energy -52 kJ/mol

CCO[C@H:1](C([SiH3])=[NH:2])[C@@H](C)Cl>>CCO/[C:1](=C(\[SiH3])[NH2:2])C(C)Cl
broken C1-H3; formed N2-H3
activation energy 362 kJ/mol; reaction energy -5 kJ/mol